Loss of hydrogen, calculated (electronic energies, gas phase; products apart; closed-shell steps only)

reaction energy, barrier in kcal/mol
- CC(C)(C)CC([SiH3])C#N → CC1(C)C[SiH2]C(C#N)C1.[H][H]: 11.0 ± 0.6, 78.5 ± 0.6
- N/C=C1\CCSN1 → N=CC1=CCSN1.[H][H]: 30.2 ± 0.5, 73.7 ± 0.5
- N/N=C(/O)CCl → N=N/C(O)=C/Cl.[H][H]: 39.7 ± 0.4, 72.5 ± 0.4
- [BH3-]/[O+]=C(/F)CCC(=O)O → BO/C(F)=C\CC(=O)O.[H][H]: 10.1 ± 0.6, 35.2 ± 0.6
- NSC=S → [H][H].[NH+]#S#C[S-]: 72.2 ± 2.0, 82.5 ± 0.3
- CSCC([SiH3])C#N → N#CC1CSC[SiH2]1.[H][H]: 8.7 ± 0.5, 77.2 ± 0.5